Computed reactions and their energies (gas phase, no zero-point energy; relative to the pair in contact; products in contact; closed-shell steps only; machine-learned potential)

C=[O+]C.O=S(=O)(Cl)CCc1ccccc1

| product | reaction energy (kJ/mol) |
|---|---|
| C=O.C[O+]=S(=O)(Cl)CCc1ccccc1 | +41 ± 4 |

* * *

CC(=O)[O-].CN(C)CS(=O)(=O)Cl

| product | reaction energy (kJ/mol) |
|---|---|
| CC(=O)OCN(C)C.O=S([O-])Cl | -102 ± 4 |
| CC(=O)O.CN(C)C=S(=O)([O-])Cl | +30 ± 4 |
| CC(=O)OS(=O)(=O)CN(C)C.[Cl-] | -35 ± 4 |

* * *

O=CCS(=O)(=O)Cl.[C-]#N

| product | reaction energy (kJ/mol) |
|---|---|
| N#CCl.O=CCS(=O)[O-] | -6 ± 3 |
| N#CCC=O.O=S([O-])Cl | -212 ± 3 |
| N#C[O-].O=CCS(=O)Cl | -104 ± 3 |

* * *

C=C[O-].O=S(=O)(Cl)CC1CO1

| product | reaction energy (kJ/mol) |
|---|---|
| C=CO.O=S([O-])(Cl)=CC1CO1 | -30 ± 3 |
| C=COCC([O-])CS(=O)(=O)Cl | -48 ± 3 |
| C=COCC1CO1.O=S([O-])Cl | -143 ± 3 |
| C=COC(C[O-])CS(=O)(=O)Cl | -26 ± 3 |
| C=COS(=O)(=O)CC1CO1.[Cl-] | -137 ± 3 |

* * *

CC(=O)CCS(=O)(=O)Cl.[F-]

| product | reaction energy (kJ/mol) |
|---|---|
| C/C([O-])=C/CS(=O)(=O)Cl.F | -21 ± 3 |

* * *

C=CCCS(=O)(=O)Cl.C[S-]

| product | reaction energy (kJ/mol) |
|---|---|
| C=CCC=S(=O)([O-])Cl.CS | +9 ± 3 |
| C=CCCSC.O=S([O-])Cl | -165 ± 3 |

* * *

O=S(=O)(Cl)CCc1ccccc1.[Cl-]

| product | reaction energy (kJ/mol) |
|---|---|
| ClCCc1ccccc1.O=S([O-])Cl | -56 ± 4 |
| C=Cc1ccccc1.Cl.O=S=O.[Cl-] | -10 ± 4 |
| O=S(=O)(Cl)Cl.[CH2-]Cc1ccccc1 | +234 ± 9 |
| C=C1C=CC=CC1Cl.C=S(=O)([O-])Cl | +270 ± 4 |

* * *

CN(C)CS(=O)(=O)Cl.[NH4+]

| product | reaction energy (kJ/mol) |
|---|---|
| C[NH+](C)CS(=O)(=O)Cl.N | -8 ± 3 |

* * *

O=S(=O)(Cl)Cc1cccs1.[Br-]

| product | reaction energy (kJ/mol) |
|---|---|
| O=S(=O)(Br)Cc1cccs1.[Cl-] | +16 ± 3 |
| BrCc1cccs1.O=S([O-])Cl | -33 ± 4 |
| C=C1SC=CC1Br.O=S([O-])Cl | +45 ± 4 |
| Brc1cccs1.C=S(=O)([O-])Cl | +176 ± 4 |

* * *

CCCS(=O)(=O)Cl.[CH2-]C#N

| product | reaction energy (kJ/mol) |
|---|---|
| CCCS(=O)[O-].N#CCCl | -47 ± 3 |
| CC#N.CCC=S(=O)([O-])Cl | -88 ± 3 |
| CCCCC#N.O=S([O-])Cl | -259 ± 3 |
| C=CC.CC#N.O=S([O-])Cl | -193 ± 3 |
| CC#N.[CH2-]CCS(=O)(=O)Cl | +117 ± 3 |

* * *

C=C[O-].O=S(=O)(Cl)CC1CCC1

| product | reaction energy (kJ/mol) |
|---|---|
| C=CO.O=S([O-])(Cl)=CC1CCC1 | -37 ± 4 |
| C=COCC1CCC1.O=S([O-])Cl | -172 ± 4 |
| C=C1CCC1.C=CO.O=S([O-])Cl | -117 ± 4 |
| C=COOS(=O)CC1CCC1.[Cl-] | +188 ± 4 |

* * *

NCCS(=O)(=O)Cl.O=[N+]=O

| product | reaction energy (kJ/mol) |
|---|---|
| O=S1(O)=[NH+]CC1.O=[N+]([O-])Cl | +13 ± 3 |